Isomers by computed energy, kJ/mol (electronic energies, gas phase; best shapes found)

CON1[BH2-]C(=[OH+])CCC1=S  0
BN(OC)C(=S)C1(O)CC1  37 ± 3
CON([BH2-]C1(O)CC1)C#[S+]  168 ± 3

---

C#C/C=C(/F)C#N  0
N#C/C=C\C#CF  47 ± 2
FC1=C=CC=C=N1  122 ± 9
N=C=C=CC#CF  214 ± 2

---

NCC(N)CC(=O)S  0
CC(N)C(=S)OCN  32 ± 2
NCCC(=S)OCN  39 ± 2
CC(S)(C=N)OCN  88 ± 2
NCO[C@@]1(S)C[C@H]1N  140 ± 2
NC[OH+][C@@]1([S-])C[C@H]1N  296 ± 2

---

CC#CC/C=N/N  0
CC#C/C=C/NN  25 ± 2
CC=C=CC1NN1  66 ± 2
C=C=C=CCNN  97 ± 2

---

C[C@@H]1C[C@H](Cl)[C@@](C)(F)O1  0
C/C=C/[C@H](Cl)[C@](C)(O)F  43 ± 3
C=CC[C@H](Cl)[C@](C)(O)F  55 ± 3
C=C(F)[C@@H](Cl)C[C@@H](C)O  96 ± 3

---

CC1=C(Cl)COC(NO)=N1  0
C=C(Cl)C1=NC(NO)OC1  51 ± 3
C=C1N2[C@@H](NO)OC[C@]12Cl  170 ± 3
C=C1N(/C=N\O)C1(Cl)CO  176 ± 3
C=C1N(/C=N/O)C1(Cl)CO  182 ± 3

---

C1C[C@@H]([C@H]2CCS2)CN1  0
CCS/C=C1\CCNC1  0
C=C(CC=N)CSCC  29 ± 3

---

CC1=CCOC1N  0
C=CC(C)(N)C=O  29 ± 2
C[C@@H]1N[C@@]1(C)C=O  48 ± 2

---

NC/C=C1/CC[SiH2]1  0
NCC#CCC[SiH3]  71 ± 2
[SiH3]CC/C=C1\CN1  107 ± 2
[NH3+]CC#C[CH-]C[SiH3]  304 ± 2

---

CC(NC=O)C(N)=O  0
CC(C=N)OC(N)=O  60 ± 2
C=CC(N)OC(N)=O  66 ± 2
C[C@@H]1N[C@@H]1OC(N)=O  123 ± 2
C[C@@H]1N[C@@H]1OC(=N)O  204 ± 2